Easiest reactions found, calculated (gas phase, electronic energies; products apart; closed-shell steps only)

product, barrier, reaction energy (eV)

Reactions of N/C(=C\O)OC1CC=CCO1
C=CC=C.N/C(=C\O)OC=O	2.19 ± 0.03	0.51 ± 0.03  (retro-[4+2] cycloaddition)
N=C=CO.OC1CC=CCO1	2.97 ± 0.03	1.40 ± 0.03
N/C(=C\O)O/C=C/C=C\CO	3.18 ± 0.03	0.73 ± 0.03
Reactions of C[C@H]1C[C@@H]1C(=O)C(=S)CO
C=O.C[C@H]1C[C@@H]1C(O)=C=S	2.27 ± 0.03	1.93 ± 0.03  (loss of formaldehyde)
C[C@H]1C[C@@H]1[C@]1(O)OCC1=S	2.29 ± 0.03	0.78 ± 0.03
C=CC/C=C(/O)C(=S)CO	2.60 ± 0.03	0.40 ± 0.03
CC/C=C/C(=O)C(=S)CO	2.62 ± 0.09	-0.19 ± 0.03
C/C=C/C=C(\O)C(=S)CO	2.67 ± 0.03	-0.22 ± 0.03
C=C(C)/C=C(\O)C(=S)CO	2.74 ± 0.03	-0.23 ± 0.03
Reactions of C=C(F)[C@H](C)[C@]1(O)CS1
C=C(F)C(C)C(=O)CS	1.28 ± 0.03	-0.34 ± 0.03
C=C(F)[C@H](C)[C@@H](O)C=S	2.02 ± 0.03	0.10 ± 0.03
Reactions of CC(C)=C([C@H](C)N)[C@H](C)O
C=CC(=C(C)C)C(C)N.O	2.97 ± 0.03	0.53 ± 0.03  (loss of water)
C.CC(C)=C(C=O)C(C)N	3.69 ± 0.03	0.25 ± 0.03  (loss of methane)
C.C=C=C([C@H](C)N)[C@H](C)O	4.55 ± 0.09	1.27 ± 0.03  (loss of methane)